Loss of acetaldehyde, calculated barrier and reaction energy (electronic energies, gas phase; products apart; closed-shell steps only; from a machine-learned potential, ±0.6 kcal/mol)

barrier, reaction energy in kcal/mol
CC(=O)O/C=C\CP>>CC=O.O=C/C=C\P  66.4  29.3
NCC1(Br)OCCO1>>CC=O.NCC(=O)Br  82.7  5.0
C[C@@H]1N=C([C@@H](C)O)ON1>>CC=O.[C-]#[N+]C(C)NO  62.5  40.1
C/N=C(/CN)OC(C)P>>C/N=C(\P)CN.CC=O  72.0  11.5
CCON=C=C(Br)CC>>CC=O.CCC(Br)C#N  19.8  -52.1
C=CC(=S)OCC(C)O>>C=CC(=S)OC.CC=O  94.5  15.4
C[C@@H]1[C@@H](N)[C@@]1(O)[C@@H](C)O>>CC=O.C[C@@H]1[C@@H](N)[C@@H]1O  84.5  19.1
C=C(C)C(=C)N(C)C(C)O>>C=C(C)/C(C)=N/C.CC=O  43.0  8.7
CCOC/N=C(\Cl)OC>>C=NC(Cl)OC.CC=O  52.8  19.5
CC(=O)O/C=C\CP>>C1=COPC1.CC=O  70.6  10.7